Calculated reactions (gas phase, electronic energies; relative to separate molecules)

CCSC1[NH:3][O:4]1.F[C:1]1=[C:2](NS)C1>>CCS[C@H]1[NH:3][C@@:1]2(F)C[C@@:2]2(NS)[O:4]1
broken N3–O4; formed C1–N3, C2–O4
activation energy 1.41 ± 0.09 eV, reaction energy -4.39 ± 0.04 eV


OC1CO[NH:1]C(=[S:2])O1>>OC1CO[N:1]=C([SH:2])O1
broken N1–H3; formed S2–H3
activation energy 1.41 ± 0.02 eV, reaction energy 0.10 ± 0.02 eV

C1ONC(=[S:3])[O:4][CH:2]1[OH:1]>>C(ONC([SH:3])=[O:4])[CH:2]=[O:1]
broken O1–H5, C2–O4; formed S3–H5
activation energy 1.59 ± 0.03 eV, reaction energy 0.02 ± 0.02 eV

S=C1NOC[CH:2]([OH:1])[O:3]1>>S=C(NOC[CH:2]=[O:1])[OH:3]
broken O1–H4, C2–O3; formed O3–H4
activation energy 1.92 ± 0.02 eV, reaction energy 0.04 ± 0.02 eV

OC1OC(=[S:4])[NH:3][O:2][CH2:1]1>>OC(OC(=[NH:3])[SH:4])[CH:1]=[O:2]
broken C1–H5, O2–N3; formed S4–H5
activation energy 2.12 ± 0.09 eV, reaction energy -1.32 ± 0.02 eV

OC1CO[NH:1][C:2](=S)[O:3]1>>OC(CO[N:1]=[C:2]=S)[OH:3]
broken N1–H4, C2–O3; formed O3–H4
activation energy 3.28 ± 0.02 eV, reaction energy 0.57 ± 0.03 eV